Computed reactions, easiest found (electronic energies, gas phase; products apart)

**C=C(O)[C@]1(F)O[C@H]1C**
1. C[C@H]1CC(=O)[C@@]1(O)F; Ea = 201 ± 2 kJ/mol   ΔE -74 ± 2 kJ/mol
2. C=C(O)C(=O)C(C)F; Ea = 223 ± 2 kJ/mol   ΔE -84 ± 2 kJ/mol
3. C=CC(O)(F)C(=C)O; Ea = 234 ± 2 kJ/mol   ΔE -39 ± 2 kJ/mol
4. C=C(O)C(F)C(C)=O; Ea = 246 ± 9 kJ/mol   ΔE -64 ± 2 kJ/mol
5. C=C(O)[C-](F)/[O+]=C\C; Ea = 253 ± 2 kJ/mol   ΔE +201 ± 2 kJ/mol
6. CC(=O)[C@]1(F)O[C@H]1C; Ea = 260 ± 2 kJ/mol   ΔE -36 ± 2 kJ/mol
7. CC(=O)/C(F)=C(\C)O; Ea = 277 ± 9 kJ/mol   ΔE -98 ± 2 kJ/mol

**CC[C@H]1C[C@H]1C(=O)Br**
1. C/C=C/C/C=C(\O)Br; Ea = 174 ± 2 kJ/mol   ΔE +64 ± 2 kJ/mol
2. Br.CCC1CC1=C=O; Ea = 174 ± 2 kJ/mol   ΔE +172 ± 2 kJ/mol
3. C/C=C\C/C=C(\O)Br; Ea = 180 ± 2 kJ/mol   ΔE +69 ± 2 kJ/mol
4. CCC(C=C=O)CBr; Ea = 247 ± 9 kJ/mol   ΔE +27 ± 2 kJ/mol
5. CCC1C/C1=C(/O)Br; Ea = 340 ± 2 kJ/mol   ΔE +134 ± 2 kJ/mol
6. CC[C@H]1C[C@H]1Br.[C-]#[O+]; Ea = 360 ± 2 kJ/mol   ΔE +64 ± 2 kJ/mol
7. O[C@]1(Br)CC[C@H]2C[C@H]21; Ea = 376 ± 2 kJ/mol   ΔE +24 ± 2 kJ/mol